Calculated start, saddle point and product (gas phase, no zero-point energy; ±0.6 kcal/mol)

C=C1[C@@H](C)[C@]1(F)[C@H](C)O → CC1=C(F)C1C.CC=O (loss of acetaldehyde)

Reactant (Å):
C -1.514 -2.200 0.263
C -0.909 -1.048 0.032
C -0.665 0.098 -0.869
C -1.798 1.036 -1.206
C -0.103 0.058 0.542
F -0.677 0.890 1.473
C 1.385 -0.069 0.790
C 2.101 1.238 0.545
O 1.954 -1.031 -0.081
H -2.107 -2.684 -0.502
H -1.447 -2.683 1.229
H 0.085 -0.047 -1.639
H -2.372 0.652 -2.048
H -2.468 1.149 -0.357
H -1.414 2.019 -1.473
H 1.513 -0.374 1.835
H 1.684 2.022 1.174
H 1.994 1.526 -0.500
H 3.160 1.128 0.770
H 1.495 -1.865 0.053

Transition state (Å), 61 kcal/mol above it:
C -0.791 -2.115 0.065
C -0.885 -0.729 0.205
C -0.809 0.574 -0.584
C -2.133 1.240 -0.883
C -0.316 0.342 0.794
F -0.386 1.038 1.935
C 1.571 -0.331 0.805
C 2.233 0.775 0.019
O 1.710 -1.536 0.391
H -1.093 -2.536 -0.886
H -1.032 -2.724 0.930
H -0.053 0.697 -1.357
H -2.565 0.847 -1.804
H -2.842 1.076 -0.073
H -2.001 2.315 -1.005
H 1.557 -0.183 1.891
H 1.908 1.760 0.347
H 2.045 0.656 -1.046
H 3.309 0.694 0.176
H 0.469 -2.040 0.113

Product (Å), at +27 kcal/mol:
C -1.046 -1.988 0.216
C -0.934 -0.522 0.297
C -0.962 0.769 -0.580
C -2.259 1.273 -1.168
C -0.753 0.620 0.861
F -0.507 1.291 1.978
C 2.274 -0.683 0.809
C 2.647 0.598 0.132
O 2.212 -1.753 0.252
H -1.969 -2.269 -0.288
H -1.036 -2.433 1.209
H -0.093 0.948 -1.215
H -2.450 0.814 -2.139
H -3.093 1.039 -0.507
H -2.233 2.354 -1.314
H 2.063 -0.608 1.891
H 1.929 1.377 0.388
H 2.695 0.458 -0.945
H 3.620 0.923 0.505
H -0.206 -2.389 -0.349

Bond lengths, start to saddle to product (Å; atoms in order): C5-C7 1.51, 2.00, 3.30; O9-H20 0.96, 1.37, 2.57; C1-H20 3.04, 1.26, 1.09